Retro-[2+2] cycloaddition, calculated (electronic energies, gas phase; products apart; closed-shell steps only; machine-learned potential)

reaction energy, barrier in kcal/mol
C#C[C@@H](CC)O[C@@H]1OO[C@H]1Cl → C#CC(CC)OC=O.O=CCl: -78.2 ± 0.8, 27.0 ± 2.2
S=CC1CCS1 → C=C.S=CC=S: 26.2 ± 0.4, 50.6 ± 2.0
FC1=NCC1S → C=CS.N#CF: 22.9 ± 0.4, 64.5 ± 0.4
CCP1C(=O)CC1(C)C → C=C(C)C.CCP=C=O: 20.8 ± 0.6, 40.1 ± 0.6
C[C@@H]1OC[C@@]1(C=O)[C@@H](C)CO → C=C(C=O)C(C)CO.CC=O: 1.0 ± 0.4, 54.3 ± 0.5
OCC1(F)COO1 → C=O.O=C(F)CO: -62.0 ± 0.5, 27.9 ± 2.2
C[C@@H]1OC[C@@]1(C=O)[C@@H](C)CO → C/C=C(\C=O)C(C)CO.C=O: 10.6 ± 0.5, 63.7 ± 0.5
C=C1/C(=N\C)N(N)C1C → C=C=CC.CN=C=NN: 37.3 ± 0.6, 61.7 ± 0.7
CC(S)C1(C#N)COC1 → C=C(C#N)C(C)S.C=O: 9.1 ± 0.6, 61.7 ± 2.1
CCC12CC[BH-]1[NH2+]2 → C=C.CCC1=[BH-][NH2+]1: 47.8 ± 0.5, 70.3 ± 2.1